Isomers by computed energy, kcal/mol (electronic energies, gas phase; best shapes found; ±0.6 kcal/mol)

| isomer | energy |
|---|---|
| CCP1C=C[C@H](C)[C@@H]1O | 0 |
| CC/C=C\P(C=O)CC | 10 |
| CC/P=C/CC(C)C=O | 11 |
| CCP/C=C\C(C)C=O | 13 |